Easiest reactions found, calculated (gas phase, no zero-point energy; products apart, ions in contact; closed-shell steps only)

Reactions of O=Nc1cnsc1
  C1=NSC2ON=C12   activation energy 202 ± 2 kJ/mol, ΔE 154 ± 2 kJ/mol  (ring closure (ring of 4))
  O=Nc1[c-][nH+]sc1   activation energy 340 ± 2 kJ/mol, ΔE 177 ± 2 kJ/mol  ([1,2] hydrogen shift)
  O=NC1=CN=[SH]#C1   activation energy 362 ± 2 kJ/mol, ΔE 316 ± 2 kJ/mol  ([1,2] hydrogen shift)

Reactions of COC[C@@H]1C[C@](C)(O)[C@@H]1S
  COCCCC(C)(O)C=S   activation energy 284 ± 3 kJ/mol, ΔE -5 ± 3 kJ/mol
  COCC(CS)CC(C)=O   activation energy 329 ± 3 kJ/mol, ΔE -55 ± 3 kJ/mol

Reactions of C=C(N)[C@@H](N)[C@](O)(Cl)CC
  CCC(=O)C(N)C(C)=[NH2+].[Cl-]   activation energy 93 ± 3 kJ/mol, ΔE -8 ± 3 kJ/mol  (loss of chloride)
  C=C(N)C(N)C(=O)CC.Cl   activation energy 146 ± 3 kJ/mol, ΔE 32 ± 3 kJ/mol  (loss of hydrogen chloride)
  C=C(N)CN.CCC(=O)Cl   activation energy 359 ± 3 kJ/mol, ΔE 42 ± 3 kJ/mol
  C=C(N)C(N)C(=O)Cl.CC   activation energy 377 ± 3 kJ/mol, ΔE 48 ± 3 kJ/mol  (loss of ethane)

Reactions of C/C=C(\Cl)CO
  CC=C=CO.Cl   activation energy 290 ± 2 kJ/mol, ΔE 128 ± 2 kJ/mol  (loss of hydrogen chloride)
  C=C(Cl)C(C)O   activation energy 293 ± 2 kJ/mol, ΔE -3 ± 2 kJ/mol  ([1,3] shift of a group)
  CCC1(Cl)CO1   activation energy 310 ± 2 kJ/mol, ΔE 42 ± 2 kJ/mol
  CC/C(Cl)=C/O   activation energy 311 ± 2 kJ/mol, ΔE -20 ± 2 kJ/mol  ([1,3] hydrogen shift)
  C=CC(=C)Cl.O   activation energy 344 ± 2 kJ/mol, ΔE 47 ± 2 kJ/mol  (loss of water)
  C/C=C(\Cl)C=O.[H][H]   activation energy 395 ± 2 kJ/mol, ΔE 97 ± 2 kJ/mol  (loss of hydrogen)

Reactions of C=C1COC(C)(C(C)=S)CN1
  CC(=S)C1(C)CN=C(C)CO1   activation energy 257 ± 3 kJ/mol, ΔE -29 ± 3 kJ/mol  ([1,3] hydrogen shift)
  C=C1COS/C(C)=C(/C)CN1   activation energy 302 ± 9 kJ/mol, ΔE 63 ± 3 kJ/mol  ([1,3] shift of a group)
  CC(=S)[C@@]12CN[C@@](C)(CO1)C2   activation energy 322 ± 3 kJ/mol, ΔE -37 ± 3 kJ/mol
  C=C(CO)N/C=C(\C)C(C)=S   activation energy 334 ± 3 kJ/mol, ΔE 3 ± 3 kJ/mol

Reactions of CN[C@@H](C)[C@@H](C)SC
  C=CC(C)SC.CN   activation energy 287 ± 2 kJ/mol, ΔE 77 ± 2 kJ/mol  (loss of methylamine)
  C[C@@H](S)[C@H](C)N(C)C   activation energy 299 ± 2 kJ/mol, ΔE 19 ± 2 kJ/mol
  C=CC(C)NC.CS   activation energy 332 ± 3 kJ/mol, ΔE 100 ± 2 kJ/mol  (loss of methanethiol)
  CNC(SC)C(C)C   activation energy 350 ± 3 kJ/mol, ΔE -5 ± 2 kJ/mol
  C.C/N=C/C(C)SC   activation energy 352 ± 9 kJ/mol, ΔE 44 ± 2 kJ/mol  (loss of methane)